Easiest reactions found, calculated (gas phase, no zero-point energy; reactants and products apart; from a machine-learned potential)

C=C1N=CSC(S)C1(C)C

| product | barrier (eV) | reaction energy (eV) | kind |
|---|---|---|---|
| CC1=N[CH-][S+]2SC2C1(C)C | 1.18 ± 0.03 | 0.94 ± 0.03 |  |
| C=C(NC=S)C(C)(C)C=S | 1.90 ± 0.03 | 0.47 ± 0.03 |  |
| C=C1N=C[SH+]C([S-])C1(C)C | 2.10 ± 0.03 | 2.04 ± 0.03 | [1,3] hydrogen shift |
| C=C(/N=C\S)C(C)(C)C=S | 2.13 ± 0.03 | 0.87 ± 0.03 |  |
| C=C=NC=S.CC(C)=CS | 2.85 ± 0.03 | 2.19 ± 0.03 | retro-[4+2] cycloaddition |
| C=NC(=C)C(C)(C)C(=S)S | 3.26 ± 0.03 | 0.78 ± 0.03 |  |

N=C1C(=O)C2(O)CN=C12

| product | barrier (eV) | reaction energy (eV) | kind |
|---|---|---|---|
| N=C1C#[N+]CC(O)=C1[O-] | 0.61 ± 0.03 | -0.86 ± 0.09 | ring opening |
| C=NC1=C(O)C(=O)C1=N | 0.86 ± 0.03 | -2.32 ± 0.03 | ring opening |
| NC1=C=NCC(=O)C1=O | 1.52 ± 0.03 | -1.54 ± 0.03 |  |
| N=C1[C@@]2(O)[C@@]3(O)C=N[C@@]132 | 2.11 ± 0.03 | 1.15 ± 0.03 |  |

C=NC[SiH2]N.O=CCC[SiH3]

| product | barrier (eV) | reaction energy (eV) | kind |
|---|---|---|---|
| N[SiH2]/C=N/CC(O)CC[SiH3] | 1.34 ± 0.03 | -0.70 ± 0.03 | addition |
| C=NC[SiH2]NC(O)CC[SiH3] | 1.45 ± 0.03 | -0.45 ± 0.03 | addition |

C=C(S)C(N/N=C/C)C(C)=O

| product | barrier (eV) | reaction energy (eV) | kind |
|---|---|---|---|
| CC(=O)[C@@H]1NN[C@@H](C)CC1=S | 1.14 ± 0.03 | -0.47 ± 0.03 |  |
| C/C=N/N1[C@@H](C(C)=O)[C@]1(C)S | 2.81 ± 0.03 | 0.44 ± 0.03 |  |